Loss of hydrogen fluoride, calculated (electronic energies, gas phase; closed-shell steps only; ±0.6 kcal/mol)

barrier in kcal/mol
CC(O)(F)C(F)=C=CO → CC(=O)C(F)=C=CO.F: 43.2
CC(C)[C@](O)(F)[C@H](C)F → CC(C)C(=O)C(C)F.F: 45.3
CC[C@](N)(NC)[C@H](O)F → CCC(N)(C=O)NC.F: 50.7
CC(C)(F)[C@H](S)[C@](C)(N)CS → C=C(C)[C@H](S)[C@](C)(N)CS.F: 58.2
C/C=C/OC[C@H](F)[C@H](C)N → C/C=C/O/C=C/C(C)N.F: 61.6
CC#C[C@H](CC)[C@@H](C)F → C=CC(C#CC)CC.F: 62.4
CC(C)(F)C1CP1 → CC(C)=C1CP1.F: 63.3
COC(OC)C(C)F → CC=C(OC)OC.F: 69.1
C[C@H](F)[C@@H](F)[C@]1(N)CO1 → C/C(F)=C\C1(N)CO1.F: 70.5
CC(C)C/N=C\CF → C=C/N=C/C(C)C.F: 71.4